[1,3] hydrogen shift: 10 computed examples (electronic energies, gas phase; closed-shell steps only)

(barrier, reaction energy; kJ/mol)
NC(=O)CC(=C=O)C(F)F>>N=C(O)CC(=C=O)C(F)F  208 ± 3  58 ± 3
C#CC(=C=O)CS(C)=O>>C#C/C([C-]=O)=C/[S+](C)O  209 ± 3  113 ± 3
NC(=O)N=C=C=O>>N=C(O)N=C=C=O  224 ± 2  70 ± 2
COC(CCN)C(=S)C(C)C>>CO/C(CCN)=C(/S)C(C)C  246 ± 3  11 ± 3
CC(=O)C(=O)C(=O)C(C)(C)C>>C=C(O)C(=O)C(=O)C(C)(C)C  297 ± 2  13 ± 2
CC(=C=O)C(C)(C)C>>C=C(C=O)C(C)(C)C  297 ± 1  -9 ± 1
C=CC(=O)C(=O)C(C)(C)C>>C=C=C(O)C(=O)C(C)(C)C  308 ± 2  100 ± 2
CC(=O)OC(=O)C(=O)c1cccs1>>C=C(O)OC(=O)C(=O)c1cccs1  323 ± 4  77 ± 4
O=C(Cl)C(=O)C1CC1>>O=C(Cl)C(O)=C1CC1  325 ± 2  64 ± 2
CSC(=C=O)CCC(=O)O>>CSC(=C=O)CC=C(O)O  327 ± 3  101 ± 3